Computed reactions, easiest found (gas phase, no zero-point energy; relative to separate molecules; closed-shell steps only; ±0.5 kcal/mol)

{"reactant": "CN(C)C.O=C=O", "reactions_kcal_mol": [{"product": "CN(C)CC(=O)O", "reaction_energy": 4, "barrier": 72, "type": "addition"}, {"product": "COC(=O)N(C)C", "reaction_energy": 1, "barrier": 73}]}
{"reactant": "CP(C)C.O=C=O", "reactions_kcal_mol": [{"product": "CP(C)CC(=O)O", "reaction_energy": 5, "barrier": 80, "type": "addition"}, {"product": "CC(=O)OP(C)C", "reaction_energy": -2, "barrier": 85}, {"product": "CP(C)COC=O", "reaction_energy": 23, "barrier": 93, "type": "addition"}]}
{"reactant": "C=CO.O=C=O", "reactions_kcal_mol": [{"product": "O=CCC(=O)O", "reaction_energy": -1, "barrier": 27, "type": "addition"}, {"product": "O=C1CC(O)O1", "reaction_energy": 9, "barrier": 42, "type": "[2+2] cycloaddition"}, {"product": "C=COC(=O)O", "reaction_energy": 4, "barrier": 48, "type": "addition"}, {"product": "C=C(O)C(=O)O", "reaction_energy": 1, "barrier": 79, "type": "addition"}]}
{"reactant": "O.O=C=O", "reactions_kcal_mol": [{"product": "O=C(O)O", "reaction_energy": 3, "barrier": 49, "type": "addition"}]}